Calculated reactions, lowest barriers found (electronic energies, gas phase; reactants and products apart; ±0.5 kcal/mol)

Start: C#CC/C=C/CBr

| product | barrier (kcal/mol) | reaction energy (kcal/mol) | kind |
|---|---|---|---|
| C=CC1C/C1=C/Br | 51.9 | 5.2 |  |
| Br.C#C/C=C\C=C | 52.7 | 14.2 | loss of hydrogen bromide |
| C=C1CC1/C=C/Br | 55.6 | 5.7 |  |
| C=C1CC1/C=C\Br | 56.4 | 4.9 |  |
| BrCC1C=CC=C1 | 67.5 | -33.1 |  |
| C#CCBr.C=C=C | 71.7 | 39.1 |  |


Start: C#CC#CNC.Cc1c[nH][nH]o[nH]1

| product | barrier (kcal/mol) | reaction energy (kcal/mol) | kind |
|---|---|---|---|
| C#CC=C=NC.Cc1c[nH][nH]o[nH]1 | 37.8 | -10.5 | hydrogen shift, carried by another molecule |


Start: C=C(NF)OC.O=C=NC(=O)F

| product | barrier (kcal/mol) | reaction energy (kcal/mol) | kind |
|---|---|---|---|
| CO/C(CC(O)(F)N=C=O)=N\F | 13.4 | -22.9 | addition |
| COC1(NF)COC(F)=NC1=O | 42.6 | -5.7 | [4+2] cycloaddition |
| C=C(OC)N(F)C(=O)F.N#CO | 47.2 | 25.3 |  |


Start: C[C@@H]1C=C(Cl)[C@H]1C

| product | barrier (kcal/mol) | reaction energy (kcal/mol) | kind |
|---|---|---|---|
| C/C=C(Cl)/C=C/C | 32.9 | -10.2 | ring opening |